Computed reactions and their energies (electronic energies, gas phase; reactants and products apart; ±0.8 kcal/mol)

# C[C@@]1(N)NC2=CSCN[C@]21C
* CC(=N)C1(C)NCSC=C1N, ΔE = -7.6 kcal/mol

# C[C@@]12[C@H](F)[C@@H]1CN2N
* CC1(F)C=CCN1N, ΔE = -43.9 kcal/mol

# B1C2=C1SC2.CC1CCC=N1
* CC1CCCN1B1C2=C1SC2, ΔE = -42.6 kcal/mol
* CC1=NC(C2=[BH-]C=[S+]C2)CC1, ΔE = -63.9 kcal/mol
* CC1=NC(C23[BH-]4C2C[S+]43)CC1, ΔE = -42.6 kcal/mol

# CC1(F)CN1O.N=C(O)C=O
* C[C@@]1(F)CN1O[C@](N)(O)C=O, ΔE = -10.4 kcal/mol
* C=C(F)CN(O)C(O)C(=N)O, ΔE = -21.0 kcal/mol
* C=O.CC1(F)CN1O.N=C=O, ΔE = 9.7 kcal/mol